Calculated barriers (electronic energies, gas phase; relative to separate molecules; closed-shell steps only)

NN=[C:1]=C1[CH2:2][CH2:3]1 → N/N=[C:1]1/C(=[CH2:2])[CH2:3]1 ([1,3] shift of a group): broken C2–C3; formed C1–C3; Ea = 45 ± 2 kcal/mol

C(=N[NH2:1])=[C:2]1CC1 → [C](N=[NH:1])[CH:2]1CC1 ([1,4] hydrogen shift): broken N1–H3; formed C2–H3; Ea = 54 ± 1 kcal/mol

C1CC1=[C:2]=N[NH2:1] → C1CC1=[CH:2]N=[NH:1] ([1,3] hydrogen shift): broken N1–H3; formed C2–H3; Ea = 58 ± 1 kcal/mol

C(=N[NH2:1])=[C:2]1C[CH2:3]1 → C(N=[NH:1])#[C:2]C[CH3:3] (rearrangement): broken N1–H4, C2–C3; formed C3–H4; Ea = 77 ± 1 kcal/mol

* * *

FC[N:1]=C=[NH:2].[CH:3]#[N:4] → FC[N:1](C#[N:2])[CH:3]=[NH:4] (addition): broken N2–H5; formed N1–C3, H5–N4; Ea = 28 ± 1 kcal/mol

N=[C:2]=N[CH2:1]F.[CH:3]#[N:4] → N=[C:2](/N=[CH:1]\F)[CH:3]=[NH:4] (addition): broken C1–H5; formed C2–C3, H5–N4; Ea = 42 ± 1 kcal/mol

N=[C:2]=N[CH2:1]F.[CH:3]#[N:4] → N=[C:2](/N=[CH:1]\F)[N:4]=[CH2:3] (addition): broken C1–H5; formed C2–N4, H5–C3; Ea = 43 ± 1 kcal/mol

FC[N:1]=C=[NH:2].[CH:3]#[N:4] → FC[N:1](C#[N:2])[N:4]=[CH2:3] (addition): broken N2–H5; formed N1–N4, H5–C3; Ea = 48 ± 1 kcal/mol

* * *

CC(C=[CH2:4])=[CH2:3].C[N:1]=[C:2]=N → CC1=C[CH2:4][C:2](=N)[N:1](C)[CH2:3]1 ([4+2] cycloaddition): formed N1–C3, C2–C4; Ea = 36 ± 1 kcal/mol

* * *

CC1=[CH:1]C/C1=C(\C)[CH2:2]F → CC1=C(/C(C)=[CH:2]\F)C[CH2:1]1 ([1,5] hydrogen shift): broken C2–H3; formed C1–H3; Ea = 82 ± 1 kcal/mol

* * *

N=[C:2]=N[CH2:1]c1ccc(C(F)(F)F)cc1.[CH2:3]=[PH:4] → N=[C:2](/N=[CH:1]/c1ccc(C(F)(F)F)cc1)[PH:4][CH3:3] (addition): broken C1–H5; formed C2–P4, H5–C3; Ea = 24 ± 1 kcal/mol

C=[PH:3].FC(F)(F)c1ccc(CN=[C:1]=[NH:2])cc1 → C=[P:3][NH:2]/[CH:1]=N/Cc1ccc(C(F)(F)F)cc1 (addition): broken P3–H4; formed C1–H4, N2–P3; Ea = 38 ± 1 kcal/mol

* * *

C[C:2]1=[CH:1]C(=O)NC1=O.[O+](=[O:3])[O-:4] → C[C@@:2]12C(=O)NC(=O)[C@@H:1]1[O:4]O[O:3]2 ([3+2] cycloaddition): formed C1–O4, C2–O3; Ea = 5 ± 1 kcal/mol

CC1=CC(=O)[NH:1]C1=O.[O+](=[O:2])[O-:3] → CC1=CC(=O)[N:1]([O:2]O[OH:3])C1=O (addition): broken N1–H4; formed N1–O2, H4–O3; Ea = 35 ± 2 kcal/mol

* * *

CC[OH:3].N=[C:2]=[N:1]CCF → CC[O:3][C:2](=N)[NH:1]CCF (addition): broken O3–H4; formed N1–H4, C2–O3; Ea = 31 ± 1 kcal/mol

CC[OH:3].FCCN=[C:1]=[NH:2] → CC[O:3]/[C:1](=N\CCF)[NH2:2] (addition): broken O3–H4; formed C1–O3, N2–H4; Ea = 36 ± 1 kcal/mol

FCCN=[C:1]=[NH:2].OC[CH3:3] → OC[CH2:3]/[C:1](=N\CCF)[NH2:2] (addition): broken C3–H4; formed C1–C3, N2–H4; Ea = 87 ± 1 kcal/mol

* * *

C1=C[CH2:4]N[CH:3]=[C:2]1[Cl:1] → C1=[CH:2][CH:3]([Cl:1])N[CH:4]=C1 (rearrangement): broken Cl1–C2, C4–H5; formed Cl1–C3, C2–H5; Ea = 46 ± 1 kcal/mol

ClC1=C[NH:1]C[CH:2]=C1 → ClC1=C[CH2:2]C[N:1]=C1 ([1,5] hydrogen shift): broken N1–H3; formed C2–H3; Ea = 47 ± 1 kcal/mol

ClC1=C[NH:1][CH2:2]C=C1 → Cl/C(C=[NH:1])=C/C=[CH2:2] (ring opening): broken N1–C2; Ea = 48 ± 1 kcal/mol

ClC1=[CH:1]N[CH2:2]C=C1 → ClC1=CC=[CH:2]N[CH2:1]1 ([1,5] hydrogen shift): broken C2–H3; formed C1–H3; Ea = 52 ± 1 kcal/mol

ClC1=[CH:1][NH:2]C[CH:3]=C1 → ClC1=C[CH:3]2C[N:2]2[CH2:1]1 (rearrangement): broken N2–H4; formed C1–H4, N2–C3; Ea = 66 ± 1 kcal/mol

Cl[C:1]1=C[NH:2]C[CH:3]=[CH:4]1 → Cl[C@@:1]12C=[N:2]C[C@@H:3]1[CH2:4]2 (rearrangement): broken N2–H5; formed C1–C3, C4–H5; Ea = 82 ± 1 kcal/mol

* * *

N[OH:3].SCN=[C:1]=[NH:2] → N[O:3]/[C:1](=N/CS)[NH2:2] (addition): broken O3–H4; formed C1–O3, N2–H4; Ea = 34 ± 1 kcal/mol

N=[C:2]=[N:1]CS.N[OH:3] → N=[C:2]([NH:1]CS)[O:3]N (addition): broken O3–H4; formed N1–H4, C2–O3; Ea = 36 ± 1 kcal/mol

* * *

C[N+](=[CH2:3])[O-:4].c1ccc(CN=[C:1]=[NH:2])cc1 → CN1[CH2:3][NH:2]/[C:1](=N/Cc2ccccc2)[O:4]1 ([3+2] cycloaddition): formed C1–O4, N2–C3; Ea = 17 ± 1 kcal/mol

* * *

C=C(OC)[CH:3]=[CH2:4].CP(C)C[N:1]=C=[NH:2] → C=C(OC)[CH:3]([N:1](C#[N:2])CP(C)C)[CH3:4] (addition): broken N2–H5; formed N1–C3, H5–C4; Ea = 33 ± 1 kcal/mol

C=C(OC)[CH:2]=[CH2:3].CP(CN=C=N)[CH3:1] → C=C(OC)[CH2:2][CH2:3][CH2:1]P(C)CN=C=N (addition): broken C1–H4; formed C1–C3, H4–C2; Ea = 88 ± 1 kcal/mol

* * *

NC(=O)CN=[C:1]=[NH:2].[FH:3] → NC(=O)C/N=[C:1](/[NH2:2])[F:3] (addition): broken F3–H4; formed C1–F3, N2–H4; Ea = 17 ± 1 kcal/mol

N=C=NC[C:1](N)=[O:2].[FH:3] → N=C=NC[C:1](N)([OH:2])[F:3] (addition): broken F3–H4; formed C1–F3, O2–H4; Ea = 31 ± 1 kcal/mol

N=[C:2]=[N:1]CC(N)=O.[FH:3] → N=[C:2]([NH:1]CC(N)=O)[F:3] (addition): broken F3–H4; formed N1–H4, C2–F3; Ea = 34 ± 1 kcal/mol